Lowest calculated barriers found (electronic energies, gas phase; reactants and products apart; from a machine-learned potential, ±0.3 kcal/mol)

reaction, barrier, reaction energy (kcal/mol)
C=C(C)/C=C/O.CO>>C=C(C)CC=O.CO,45.5,-3.8
C=C(C)/C=C/O.CO>>COC(C)(C)/C=C/O,50.1,-13.9
C=C(C)/C=C/O.CO>>C=C(C)CC(O)OC,51.4,-20.0
C=C(C)/C=C/O.CO>>COC(O)C=C(C)C,64.2,-18.4